Addition, calculated barrier and reaction energy (gas phase, no zero-point energy; relative to separate molecules; closed-shell steps only)

(barrier, reaction energy; kcal/mol)
- COC(=O)/C=C/C=O.CS → COC(O)(/C=C/C=O)SC: 39.0 ± 0.7, 5.2 ± 0.7
- COC(=O)/C=C/c1ccncc1.P → COC(=O)C(P)Cc1ccncc1: 47.4 ± 0.9, -22.4 ± 0.9
- COC(=O)/C=C/c1ccco1.CS → COC(=O)C(Cc1ccco1)SC: 52.3 ± 0.9, -17.7 ± 0.9
- B.COC(=O)/C=C/OC(C)=O → BC(COC(C)=O)C(=O)OC: -4.6 ± 0.8, -33.1 ± 0.8
- C#CC/C=C/C(=O)OC.CO → C#CCC(CC(=O)OC)OC: 46.6 ± 0.5, -17.2 ± 0.5
- C=CCC=C=S.CSC(=N)Br → CS/C(Br)=N/CCCC=C=S: 56.7 ± 0.8, -21.4 ± 0.8